[1,3] hydrogen shift: 10 computed examples (gas phase, no zero-point energy; closed-shell steps only; ±0.6 kcal/mol)

(barrier, reaction energy; kcal/mol)
- CCOC(S)C(=S)OC → CCO/C(S)=C(/S)OC: 64, 17
- CNSC(=O)CBr → CNS/C(O)=C/Br: 71, 15
- C=C(N)C1(CSC)[BH2-][S+]1N → CSCC1(C(C)=N)[BH2-][S+]1N: 67, -2
- CC(=N)C(Br)CCS → C/C(N)=C(\Br)CCS: 64, 2
- CC#CC(=O)C/C(C)=N\CS → CC#CC(=O)C/C(C)=[NH+]\C[S-]: 32, 18
- CC(=O)CC1CCC1 → C/C(O)=C\C1CCC1: 70, 11
- CC(=N)C(C#N)C(C)C → C/C(N)=C(/C#N)C(C)C: 59, -4
- CC1=C(N)NCSC1 → CC1=C([NH-])[NH2+]CSC1: 54, 43
- CC(C)=C(C)C=O → CC(=C=O)C(C)C: 71, 5
- CCO[SiH](O)S → CCO[SiH]([O-])[SH2+]: 49, 45